Calculated reactions, lowest barriers found (gas phase, electronic energies; reactants and products apart; closed-shell steps only; machine-learned potential)

**C=CNCF.CCN=C=CF**
- CCN/C(=C/F)C/C=N/CF: activation energy 14.0 ± 0.8 kcal/mol, ΔE = -38.2 ± 0.8 kcal/mol  (addition)
- CC/N=C1\C[C@@H](NCF)[C@@H]1F: activation energy 20.2 ± 0.8 kcal/mol, ΔE = -36.2 ± 0.8 kcal/mol  ([2+2] cycloaddition)
- CCN(C#CF)C(C)NCF: activation energy 49.4 ± 0.8 kcal/mol, ΔE = 3.1 ± 0.8 kcal/mol  (addition)


**C#CC(=C=C)/C=C(/C)N**
- C#CC1=C(C)C1C(=C)N: activation energy 62.1 ± 0.6 kcal/mol, ΔE = 15.1 ± 0.6 kcal/mol
- C=CC1=C=CNC(C)=C1: activation energy 69.6 ± 0.8 kcal/mol, ΔE = -17.9 ± 0.6 kcal/mol


**CCC1=CC1(C)O**
- C=C(CC)C(C)=O: activation energy 34.1 ± 0.3 kcal/mol, ΔE = -41.5 ± 0.3 kcal/mol
- C=C1C=C1CC.O: activation energy 60.5 ± 0.3 kcal/mol, ΔE = 20.4 ± 0.3 kcal/mol  (loss of water)


**CCSC(=C=NCS)CC**
- C=S.CCSC(C#N)CC: activation energy 24.6 ± 0.7 kcal/mol, ΔE = -2.2 ± 0.7 kcal/mol
- CCSC(=C=[NH+]C[S-])CC: activation energy 39.8 ± 0.7 kcal/mol, ΔE = 30.3 ± 0.7 kcal/mol  ([1,3] hydrogen shift)


**C=C1[C@H](C)O[C@@H]1N**
- C=C(C=N)C(C)O: activation energy 45.7 ± 0.5 kcal/mol, ΔE = -12.3 ± 0.5 kcal/mol
- C=C=CC.NC=O: activation energy 70.1 ± 0.5 kcal/mol, ΔE = 5.5 ± 0.5 kcal/mol  (retro-[2+2] cycloaddition)


**C#COC([SiH3])CC**
- C/C=C/[SiH3].C=C=O: activation energy 27.4 ± 0.5 kcal/mol, ΔE = -23.1 ± 0.5 kcal/mol  (loss of ketene)
- C/C=C\[SiH3].C=C=O: activation energy 27.7 ± 0.5 kcal/mol, ΔE = -21.5 ± 0.5 kcal/mol  (loss of ketene)
- C=C=O.CCC=[SiH2]: activation energy 39.2 ± 0.5 kcal/mol, ΔE = -2.1 ± 0.5 kcal/mol  (loss of ketene)
- CCC1O[C]C[SiH2]1: activation energy 40.4 ± 0.5 kcal/mol, ΔE = -6.1 ± 0.5 kcal/mol
- C#CO[SiH2]CCC: activation energy 49.4 ± 0.5 kcal/mol, ΔE = -44.3 ± 0.5 kcal/mol